Addition: 25 computed examples (electronic energies, gas phase; relative to separate molecules; closed-shell steps only)

barrier, reaction energy in kcal/mol
CO.COC/C=C/C(=O)OC>>COC/C=C/C(O)(OC)OC  39.9 ± 0.5  3.4 ± 0.4
C=C/C=C/C(=O)OC.NO>>C/C=C/C(NO)C(=O)OC  63.1 ± 0.8  -15.6 ± 0.7
C=C(C)/C=C/C(=O)OC.N>>COC(=O)C(N)C=C(C)C  65.5 ± 0.7  -9.3 ± 0.7
C#C/C=C/C(=O)OC.NO>>C=C=CC(ON)C(=O)OC  59.2 ± 0.7  -12.3 ± 0.7
C#C/C=C/C(=O)OC.C=P>>C=PC=C=CCC(=O)OC  37.2 ± 0.7  -29.7 ± 0.7
CBC.COC(=O)/C=C/CCl>>COC(/C=C/CCl)OB(C)C  7.0 ± 0.8  -34.6 ± 0.8
COC(=O)/C=C/[SiH3].S>>COC(=O)C(S)C[SiH3]  46.5 ± 0.6  -18.4 ± 0.6
C#N.COC(=O)/C=C/C(F)(F)F>>COC(=O)CC(C#N)C(F)(F)F  82.6 ± 0.9  -27.1 ± 0.8
C=CC/C=C\C(=O)OC.Cl>>C=CC/C=C\C(O)(Cl)OC  22.5 ± 0.7  10.5 ± 0.7
C1=CN=CCC1.NC#CS>>N=C=C(S)C1CCC=CN1  14.4 ± 0.7  -34.6 ± 0.7
CC(=O)O.COC(=O)/C=C/F>>C=C(O)OC(CF)C(=O)OC  55.4 ± 0.8  16.7 ± 0.8
COC(=O)/C=C\Cl.O=CO>>CO/C(O)=C/C(Cl)C(=O)O  54.9 ± 0.7  -6.7 ± 0.7
COC(=O)/C=C/C(F)F.[SiH4]>>COC(=O)CC([SiH3])C(F)F  80.8 ± 2.2  -31.5 ± 0.7
CC(=O)O.COC(=O)/C=C/C(N)=O>>COC(=O)CC(OC(C)=O)C(N)=O  32.1 ± 0.9  -15.5 ± 0.9
CC(=O)O.COC(=O)/C=C/Cl>>COC(=O)C(CCl)OC(C)=O  42.1 ± 0.8  -12.6 ± 0.8
CCO.COC(=O)/C=C/C(F)F>>CCOC(CC(F)F)C(=O)OC  53.4 ± 0.8  -18.5 ± 0.8
COC(=O)/C=C\Cc1ccccc1.Cl>>COC(O)(Cl)/C=C\Cc1ccccc1  22.7 ± 1.0  10.3 ± 1.0
Br.COC(=O)/C=C/C(C)(C)C>>COC(=O)CC(Br)C(C)(C)C  31.0 ± 0.8  -18.5 ± 0.8
C#N.CC#C/C=C/C(=O)OC>>C=NC(C)=C=C=CC(=O)OC  44.8 ± 0.8  5.5 ± 0.8
C=CSCBr.NC(F)=C=C=O>>CC(SCBr)C(=C=O)C(=N)F  26.3 ± 0.8  -37.9 ± 0.8
C=CC(=O)OC.Cl>>COC(=O)CCCl  42.6 ± 0.5  -18.1 ± 0.5
Br.CC/C=C/C(=O)OC>>CCC(Br)CC(=O)OC  32.1 ± 0.6  -19.7 ± 0.7
COC(=O)/C=C/C(F)F.O=COO>>COC(O)(/C=C/C(F)F)OOC=O  34.0 ± 0.9  5.7 ± 0.9
Br.COC(=O)/C=C\C=O>>COC(O)(Br)/C=C\C=O  19.6 ± 0.6  7.5 ± 0.7
COC(=O)/C=C/O.Cl>>COC(O)(Cl)/C=C/O  22.2 ± 0.6  11.4 ± 0.6